Calculated reactions, lowest barriers found (gas phase, no zero-point energy; products apart; closed-shell steps only; machine-learned potential)

# C=C(N)C(N)COC

| product | barrier (kcal/mol) | reaction energy (kcal/mol) |
|---|---|---|
| COC[C@@H]1N[C@]1(C)N | 60.5 ± 0.6 | 13.0 ± 0.6 |
| COCC(N)C(C)=N | 66.8 ± 0.6 | -3.1 ± 0.6 |
| C=C(N)C([NH3+])[CH-]OC | 70.6 ± 0.6 | 65.1 ± 0.6 |
| C=C([NH3+])[C-](N)COC | 76.8 ± 0.6 | 55.1 ± 0.6 |
| C=C(N)C=N.COC | 105.6 ± 0.6 | 20.8 ± 0.6 |

* * *

# CN1CS[C@@]1(C)[Si@](C)(N)F

| product | barrier (kcal/mol) | reaction energy (kcal/mol) |
|---|---|---|
| C/C(=[N+](/C)C[S-])[Si](C)(N)F | 29.5 ± 0.7 | 14.4 ± 0.8 |

* * *

# C=C(C)C(C)(CCC)CCN

| product | barrier (kcal/mol) | reaction energy (kcal/mol) |
|---|---|---|
| C=C(C)C(C)(C)CCC.C=N | 85.9 ± 2.1 | 18.0 ± 0.8 |